Calculated relative energies of isomers, kcal/mol (gas phase, no zero-point energy; best shapes found; ±0.6 kcal/mol)

isomer,energy
CCC(Br)CCC=S,0.0
CCC(Br)(C=S)CC,0.1
CC[C@@]1(Br)CC[C@H]1S,1.7

---

isomer,energy
C=CCC#CCCN,0.0
C[C@@H]1C[C@@H]1C1=CCN1,4.5
CC1CC1=C=CCN,15.2
CC1CC1=C=[C-]C[NH3+],75.3

---

isomer,energy
CC1=C(C=N)CCN1C,0.0
CC1C(C=N)=CCN1C,9.2
C[C@@H]1N(C)CC[C@]12C=N2,32.8

---

isomer,energy
Cc1nc(Cl)c(C)c(O)c1C,0.0
Cc1[nH]c(Cl)c(C)c(=O)c1C,3.4
CC1=NC(Cl)=C(C)C(=O)C1C,18.1

---

isomer,energy
CCNCC([SiH3])C(=S)S,0.0
CCNCC([SiH3])=C(S)S,8.0
CC[NH2+]C/C([SiH3])=C(\[S-])S,8.0

---

isomer,energy
C[C@@]1(C(=O)S)CCC=C[C@@H]1Cl,0.0
C[C@@]1(C(O)=S)CCC=C[C@@H]1Cl,2.8
C[C@]12CC=C[C@H](O[C@H]1S)[C@@H]2Cl,12.7
C[C@@]12CC=C[C@@H]([C@@H]1Cl)[C@@]2(O)S,24.1
C=C/C=C\C(Cl)/C(C)=C(\O)S,35.4